Isomers by computed energy, kJ/mol (gas phase, no zero-point energy; best shapes found)

[SiH3]NC=C(Cl)Cl < NC([SiH3])=C(Cl)Cl < NC1[SiH2]C1(Cl)Cl < NC(=[SiH2])C(Cl)Cl
0, 48 ± 2, 132 ± 2, 136 ± 2

CC(N)C(=O)O < CC(N)=C(O)O < C[C@@H]1O[C@]1(N)O < CC1NC1(O)O
0, 89 ± 2, 134 ± 2, 147 ± 2

C=C(C)C1=C(S)C1=O < C=C(C)C1=C(O)C1=S < CC(C)=C1C(=O)C1=S
0, 14 ± 2, 52 ± 2

C/C(=C\C=O)c1ccc(N)cc1 < Nc1ccc([C@@H]2C[C@H]2C=O)cc1 < N=C1C=CC([C@@H]2C[C@H]2C=O)=CC1 < NC1=CC/C(=C/CC=C=O)C=C1
0, 40 ± 4, 152 ± 4, 160 ± 4